Computed reactant, transition state and product (gas phase, electronic energies; from a machine-learned potential, ±0.6 kcal/mol)

C=CCC1CCCC1 → C1=CCCC1.C=CC (loss of propene)

22
reactant, positions in Å
C -0.11 -1.30 -0.68
C -0.15 -0.55 -2.01
C -0.25 0.91 -1.57
C -1.29 0.84 -0.45
C -1.00 -0.49 0.29
C -0.34 -0.30 1.66
C 0.91 0.53 1.63
C 2.13 0.07 1.90
H 0.92 -1.32 -0.31
H -0.44 -2.34 -0.77
H -1.04 -0.82 -2.58
H 0.72 -0.75 -2.64
H -0.53 1.59 -2.37
H 0.71 1.24 -1.17
H -2.28 0.80 -0.89
H -1.27 1.70 0.22
H -1.93 -1.02 0.46
H -0.11 -1.28 2.09
H -1.06 0.18 2.33
H 0.81 1.57 1.34
H 2.29 -0.97 2.19
H 3.00 0.70 1.85

22
transition state, 55.8 kcal/mol above the reactant
C -0.13 -1.19 -0.60
C 0.10 -0.39 -1.86
C -0.34 1.02 -1.45
C -1.49 0.76 -0.46
C -1.09 -0.54 0.21
C -0.28 -0.04 2.01
C 0.97 0.44 1.67
C 1.88 -0.48 1.08
H 1.12 -0.88 0.11
H -0.07 -2.28 -0.61
H -0.53 -0.76 -2.67
H 1.14 -0.41 -2.21
H -0.64 1.64 -2.29
H 0.48 1.52 -0.93
H -2.43 0.62 -1.00
H -1.64 1.59 0.24
H -1.85 -1.12 0.72
H -0.34 -1.05 2.41
H -1.04 0.64 2.39
H 1.09 1.49 1.45
H 1.98 -1.45 1.58
H 2.82 -0.11 0.69

22
product, +18.2 kcal/mol relative to the reactant
C -0.56 -1.59 -1.07
C -0.05 -0.69 -2.17
C -0.52 0.71 -1.71
C -1.66 0.46 -0.70
C -1.43 -0.96 -0.28
C 0.14 0.50 2.81
C 1.00 0.82 1.85
C 1.98 -0.14 1.24
H 1.81 -0.23 0.16
H -0.27 -2.63 -0.98
H -0.50 -0.97 -3.12
H 1.03 -0.74 -2.30
H -0.82 1.35 -2.54
H 0.31 1.21 -1.19
H -2.64 0.56 -1.17
H -1.63 1.16 0.13
H -1.94 -1.42 0.56
H 0.10 -0.51 3.22
H -0.54 1.22 3.23
H 1.01 1.83 1.47
H 1.89 -1.13 1.68
H 3.00 0.21 1.37

Changing bonds at start, saddle and product (Å; atoms numbered as listed): C1-H9 1.09, 1.48, 2.99; C5-C6 1.54, 2.04, 3.76; C8-H9 2.88, 1.29, 1.09


C=CC1(OC)CCS1 → COC1=CCSCC1 ([1,3] shift of a group)

18
reactant, positions in Å
C 1.61 0.51 1.82
C 0.97 -0.37 1.05
C -0.02 -0.02 -0.02
O -0.99 -1.04 -0.18
C -0.51 -2.27 -0.67
C -0.79 1.30 0.06
C -0.72 1.63 -1.43
S 0.71 0.50 -1.66
H 1.48 1.57 1.72
H 2.31 0.17 2.57
H 1.17 -1.42 1.19
H -1.39 -2.87 -0.90
H 0.10 -2.80 0.06
H 0.07 -2.12 -1.58
H -1.79 1.17 0.48
H -0.24 2.03 0.65
H -1.58 1.28 -1.99
H -0.50 2.67 -1.68

18
transition state, 34.4 kcal/mol above the reactant
C 1.82 0.50 1.25
C 0.92 -0.45 0.87
C -0.32 -0.12 0.29
O -1.22 -1.01 -0.11
C -0.80 -2.37 -0.24
C -0.79 1.28 0.11
C -0.45 1.68 -1.34
S 1.17 1.06 -1.82
H 1.60 1.55 1.23
H 2.81 0.20 1.58
H 1.20 -1.49 0.92
H -1.65 -2.89 -0.69
H -0.57 -2.80 0.73
H 0.06 -2.42 -0.90
H -1.87 1.32 0.28
H -0.30 1.94 0.82
H -1.18 1.18 -1.98
H -0.54 2.75 -1.51

18
product, -19.0 kcal/mol relative to the reactant
C 1.90 0.52 0.31
C 0.86 -0.55 0.33
C -0.42 -0.17 0.22
O -1.51 -0.99 0.22
C -1.25 -2.36 0.39
C -0.77 1.26 -0.00
C -0.05 1.79 -1.25
S 1.76 1.67 -1.10
H 1.88 1.12 1.23
H 2.90 0.09 0.23
H 1.16 -1.58 0.42
H -2.21 -2.86 0.39
H -0.74 -2.55 1.34
H -0.63 -2.74 -0.42
H -1.85 1.35 -0.13
H -0.48 1.86 0.86
H -0.37 1.22 -2.12
H -0.29 2.84 -1.41

Bond lengths, start to saddle to product (Å; atoms in order): C3-S8 1.87, 2.83, 3.15; C1-S8 3.60, 3.19, 1.83


CC(C)=NC(C)(F)CN → CC(C)=N/C(C)=C\N.F (loss of hydrogen fluoride)

22
reactant, positions in Å
C 1.97 -1.94 -0.18
C 0.88 -1.02 0.30
C 0.02 -1.62 1.38
N 0.83 0.13 -0.24
C -0.13 1.15 0.02
C 0.55 2.50 -0.02
F -0.75 1.07 1.30
C -1.27 1.06 -0.99
N -2.01 -0.18 -0.82
H 1.53 -2.87 -0.54
H 2.53 -1.47 -0.98
H 2.64 -2.20 0.64
H 0.65 -1.87 2.24
H -0.38 -2.56 1.00
H -0.78 -0.99 1.71
H -0.16 3.29 0.20
H 0.99 2.66 -1.00
H 1.34 2.52 0.73
H -1.88 1.96 -0.87
H -0.83 1.08 -1.99
H -2.57 -0.14 0.01
H -2.63 -0.33 -1.60

22
transition state, 40.9 kcal/mol above the reactant
C 1.67 -2.21 0.13
C 0.79 -1.07 0.51
C -0.06 -1.16 1.74
N 0.80 -0.01 -0.18
C 0.20 1.06 -0.53
C 0.80 2.39 -0.23
F -1.58 1.35 1.38
C -1.13 1.01 -1.14
N -1.57 -0.32 -1.52
H 1.05 -3.08 -0.07
H 2.26 -1.97 -0.75
H 2.33 -2.46 0.96
H 0.59 -1.27 2.61
H -0.65 -2.08 1.67
H -0.70 -0.28 1.83
H 0.07 2.89 0.41
H 0.93 2.97 -1.14
H 1.74 2.30 0.29
H -1.63 1.31 -0.13
H -1.25 1.79 -1.89
H -2.47 -0.52 -1.11
H -1.66 -0.42 -2.52

22
product, +4.7 kcal/mol relative to the reactant
C 1.94 -2.09 -0.28
C 0.94 -1.03 0.05
C 0.07 -1.29 1.24
N 0.90 0.01 -0.70
C -0.03 1.05 -0.52
C 0.59 2.39 -0.26
F -1.54 1.77 2.16
C -1.34 0.89 -0.77
N -1.96 -0.34 -1.04
H 1.44 -3.05 -0.43
H 2.50 -1.83 -1.17
H 2.63 -2.23 0.56
H 0.65 -1.77 2.02
H -0.74 -1.97 0.96
H -0.38 -0.38 1.63
H -0.17 3.17 -0.23
H 1.31 2.62 -1.05
H 1.12 2.40 0.69
H -1.35 1.46 1.30
H -1.99 1.75 -0.78
H -2.75 -0.25 -1.65
H -1.31 -1.03 -1.41

Bond lengths, start to saddle to product (Å; atoms in order): C5-F7 1.42, 2.62, 3.16; C8-H19 1.10, 1.17, 2.15; F7-H19 2.60, 1.51, 0.93